Isomers by computed energy, kcal/mol (electronic energies, gas phase; best shapes found; ±0.6 kcal/mol)

isomer,energy
CC1=CC=N[C@@H](C)[C@H]1C,0.0
CC1=NC=C[C@H](C)[C@@H]1C,0.1
CC1C=NC=CC1(C)C,3.7
CC1=CC(C)N(C)C=C1,7.7
C[C@@H]1[C@@H]2C[C@@]1(C)CC=N2,10.2
C[C@@H]1NC=C[C@]2(C)C[C@H]12,11.0
C/C=N/C=C\C(C)=C\C,18.4

isomer,energy
NC/C(F)=C/SN,0.0
NSCC1(F)CN1,8.7
N=S=CC(F)CN,18.4

isomer,energy
CN=C=C(Br)OC=N,0.0
CN(C#CBr)NC=O,19.1
CN(C#CBr)/N=C/O,25.3
C[N+](=C=CBr)/N=C\[O-],27.6

isomer,energy
FC1(C=S)CCCC1,0.0
CC/C(F)=C/CC=S,14.9
C=CC(F)(C=S)CC,18.8